Computed reactions, easiest found (gas phase, electronic energies; products in contact; ±0.02 eV)

{"reactant": "CC1(C)CCC1(N)Br", "reactions_ev": [{"product": "CC1(C)CCC1=[NH2+].[Br-]", "barrier": 0.87, "reaction_energy": 0.4, "type": "dissociation"}, {"product": "C=C(C)CCC(N)Br", "barrier": 3.84, "reaction_energy": -0.04}, {"product": "CC(C)CCC(=N)Br", "barrier": 3.9, "reaction_energy": -0.25}, {"product": "CCC(C)(C)C(=N)Br", "barrier": 3.99, "reaction_energy": -0.28}]}